Computed barriers and reaction energies (electronic energies, gas phase; reactants and products apart)

reactant: CC/C(=[CH:1]/C)[O:2][CH2:3][CH2:4]O
product: CCC([CH2:1]C)=[O:2].O[CH:4]=[CH2:3]
bonds: broken O2–C3, C4–H5; formed C1–H5
barrier: 50.3 ± 0.4 kcal/mol
reaction energy: -1.3 ± 0.4 kcal/mol

reactant: CC/[C:2](OCC[OH:3])=[CH:1]/C
product: CC[C:2]1([CH2:1]C)OCC[O:3]1
bonds: broken O3–H4; formed C1–H4, C2–O3
barrier: 51.5 ± 0.4 kcal/mol
reaction energy: -15.5 ± 0.4 kcal/mol

reactant: C/C=C(/CC)[O:1][CH2:2][CH2:3]O
product: C/C=C(/CC)[OH:1].O[CH:3]=[CH2:2]
bonds: broken O1–C2, C3–H4; formed O1–H4
barrier: 72.7 ± 0.4 kcal/mol
reaction energy: 9.9 ± 0.4 kcal/mol

reactant: CC/[C:2](OCC[OH:3])=[CH:1]/C
product: CC[C@@H:2]1OCC[O:3][C@@H:1]1C
bonds: broken O3–H4; formed C1–O3, C2–H4
barrier: 74.0 ± 0.4 kcal/mol
reaction energy: -10.1 ± 0.4 kcal/mol

reactant: C/C=C(/CC)O[CH2:1][CH2:2][OH:3]
product: C/C=C(/CC)O[CH:1]=[CH2:2].[OH2:3]
bonds: broken C1–H4, C2–O3; formed O3–H4
barrier: 76.7 ± 0.4 kcal/mol
reaction energy: 9.8 ± 0.4 kcal/mol

reactant: CC/C(=[CH:1]/C)[O:2][CH2:3]CO
product: CCC([CH:1](C)[CH2:3]CO)=[O:2]
bonds: broken O2–C3; formed C1–C3
barrier: 77.7 ± 0.4 kcal/mol
reaction energy: -20.6 ± 0.4 kcal/mol

reactant: ClCCO[C:5]#[N:4].O=[C:3](O)[O:2]C=[CH2:1]
product: O=[C:3](O)/[N:4]=[C:5](/OCCCl)[CH2:1]C=[O:2]
bonds: broken O2–C3; formed C1–C5, C3–N4
barrier: 39.3 ± 0.9 kcal/mol
reaction energy: -35.0 ± 0.8 kcal/mol

reactant: N#COC[CH2:3]Cl.O=C(O)O[CH:2]=[CH2:1]
product: N#COC[CH:3](Cl)[CH2:1][CH2:2]OC(=O)O
bonds: broken C3–H4; formed C1–C3, C2–H4
barrier: 88.8 ± 0.9 kcal/mol
reaction energy: -26.9 ± 0.8 kcal/mol

reactant: CC([N:3](C)[C:2](C)=C=[CH2:1])=[O:4]
product: C/C(=[N:3]\C)[O:4][CH2:1]C#[C:2]C
bonds: broken C2–N3; formed C1–O4
barrier: 50.2 ± 0.6 kcal/mol
reaction energy: 16.9 ± 0.6 kcal/mol

reactant: C=[C:1]=C(C)N(C)C(=O)[CH3:2]
product: C=[CH:1]/C(C)=[N+](/C)C([O-])=[CH2:2]
bonds: broken C2–H3; formed C1–H3
barrier: 52.2 ± 0.7 kcal/mol
reaction energy: 20.8 ± 0.6 kcal/mol

reactant: CC([N:3](C)[C:2](C)=C=[CH2:1])=[O:4]
product: C/C(=[N:3]/C)[O:4][CH2:1]C#[C:2]C
bonds: broken C2–N3; formed C1–O4
barrier: 55.9 ± 0.6 kcal/mol
reaction energy: 20.3 ± 0.6 kcal/mol

reactant: C=[C:1]=C(N(C)[C:3](C)=[O:4])[CH3:2]
product: C=[C:1]1C(=[CH2:2])N(C)[C:3]1(C)[OH:4]
bonds: broken C2–H5; formed C1–C3, O4–H5
barrier: 67.3 ± 0.7 kcal/mol
reaction energy: 7.0 ± 0.6 kcal/mol

reactant: C=[C:1]=C(C)[N:2]([CH3:3])[C:4](C)=[O:5]
product: C=[C:1]1C(C)=[N:2][C:4](C)([CH3:3])[O:5]1
bonds: broken N2–C3; formed C1–O5, C3–C4
barrier: 78.7 ± 0.6 kcal/mol
reaction energy: -27.0 ± 0.6 kcal/mol